Easiest reactions found, calculated (gas phase, electronic energies; reactants and products apart; closed-shell steps only; machine-learned potential)

# C[C@H]1OCC2=C[C@@H]1C(=N)CN2
* C=C1C=CC(=N)CN1.CC=O, reaction energy -28 ± 1 kcal/mol, barrier 17 ± 1 kcal/mol
* C[C@H]1OCC(=N)[C@@H]2CC(=N)[C@H]12, reaction energy -31 ± 1 kcal/mol, barrier 49 ± 2 kcal/mol

* * *

# C=C(CS)NN.CCC#CNN
* CC/C=C(/C/C(=C/S)NN)NN, reaction energy -44 ± 1 kcal/mol, barrier 26 ± 1 kcal/mol

* * *

# OC1CCCNC1
* C1=CCNCC1.O, reaction energy +16 ± 1 kcal/mol, barrier 80 ± 1 kcal/mol
* O[C-]1CCC[NH2+]C1, reaction energy +81 ± 1 kcal/mol, barrier 82 ± 1 kcal/mol
* CNCCCC=O, reaction energy +13 ± 1 kcal/mol, barrier 91 ± 1 kcal/mol
* CCCNCC=O, reaction energy +14 ± 1 kcal/mol, barrier 91 ± 1 kcal/mol
* C=NCCC[CH-][OH2+], reaction energy +95 ± 1 kcal/mol, barrier 103 ± 1 kcal/mol

* * *

# N#CC1N=C(O)S1
* N#C/C=N/C(O)=S, reaction energy -3 ± 1 kcal/mol, barrier 22 ± 1 kcal/mol
* N#C/C=N\C(O)=S, reaction energy -2 ± 1 kcal/mol, barrier 26 ± 1 kcal/mol
* N#CC1NC(=O)S1, reaction energy -16 ± 1 kcal/mol, barrier 48 ± 1 kcal/mol
* N#CC=S.N#CO, reaction energy +25 ± 1 kcal/mol, barrier 59 ± 1 kcal/mol
* N=C1SC1N=C=O, reaction energy +1 ± 1 kcal/mol, barrier 67 ± 1 kcal/mol

* * *

# CN1C=CNCC1Cl
* C/N=C/C=N.C=CCl, reaction energy +34 ± 1 kcal/mol, barrier 64 ± 1 kcal/mol
* CN1[C@H](Cl)C[C@H]1C=N, reaction energy +17 ± 1 kcal/mol, barrier 76 ± 2 kcal/mol

* * *

# CC1=CO[C@](C)(O)[C@H]1C
* CC(=O)C(C)/C(C)=C\O, reaction energy +2 ± 1 kcal/mol, barrier 43 ± 1 kcal/mol

* * *

# O=c1[nH]scc1Cl
* Oc1nscc1Cl, reaction energy -5 ± 1 kcal/mol, barrier 43 ± 1 kcal/mol
* O=C1NS[C]C1Cl, reaction energy +48 ± 1 kcal/mol, barrier 68 ± 1 kcal/mol
* [O-]C1=N[S+]=CC1Cl, reaction energy +29 ± 1 kcal/mol, barrier 70 ± 1 kcal/mol
* O=C1NC1(Cl)C=S, reaction energy +42 ± 1 kcal/mol, barrier 72 ± 2 kcal/mol
* O=C=C(Cl)C1NS1, reaction energy +49 ± 1 kcal/mol, barrier 89 ± 1 kcal/mol

* * *

# CB(NN)C(C)=C=S
* CB(NN)C1CC1=S, reaction energy +19 ± 1 kcal/mol, barrier 67 ± 1 kcal/mol

* * *

# C[C@H]1C=C([C@@H](O)Cl)[C@@H]1C
* C[C@H]1C=C(C=O)[C@@H]1C.Cl, reaction energy +9 ± 1 kcal/mol, barrier 30 ± 1 kcal/mol
* C/C=C(/C=C/C)C(O)Cl, reaction energy -7 ± 1 kcal/mol, barrier 34 ± 1 kcal/mol
* CC1=C/C(=C/O)C1C.Cl, reaction energy +17 ± 1 kcal/mol, barrier 44 ± 1 kcal/mol

* * *

# CC1CCC[S+]2[BH2-]C12Br
* C[C@H]1CCCSB[C@H]1Br, reaction energy -22 ± 1 kcal/mol, barrier 38 ± 1 kcal/mol
* C=CCC(C)C1(Br)[BH2-][SH+]1, reaction energy +22 ± 1 kcal/mol, barrier 78 ± 1 kcal/mol

* * *

# C#COC1=C(CC)CCC1
* C#CC1(CC)CCCC1=O, reaction energy -30 ± 1 kcal/mol, barrier 68 ± 1 kcal/mol

* * *

# CN/C=C\CF.C[C-]1C2O[S+]12
* CN[C@H](/C=C\F)[C@@]1(C)COS1, reaction energy -18 ± 1 kcal/mol, barrier 43 ± 1 kcal/mol
* CN(/C=C\CF)C1(C)COS1, reaction energy -14 ± 1 kcal/mol, barrier 54 ± 1 kcal/mol